[1,2] shift of a group, calculated reaction energy (gas phase, electronic energies; closed-shell steps only; from a machine-learned potential, ±0.02 eV)

reaction energy in eV
- Cn1[c-][n+](C)cc1CN → Cc1nc(CN)cn1C: -1.49
- CC1=NC(O)P(CO)CNC1 → CC1=NC=P(O)(CO)CNC1: 0.21
- N[C@]1(Cl)C[C@H]2NB21 → [NH2+]=C(Cl)[B-]12CC1N2: -0.54
- C=NN1ONCOO1 → C=N[N+]1([O-])OCNO1: -0.93
- CC(C)C(Br)SCC=O → CC(C)[CH-][S+](Br)CC=O: 1.10
- CCOPN(C)N → CCO[PH](N)=NC: -1.39
- C/C(C#N)=C/O → [C-]#[N+]/C(C)=C\O: 0.99
- BNC(C)(C=C)C=S → B/[NH+]=C(\C)C([S-])C=C: 1.21
- CS(=O)c1cccs1 → CS(=O)S1#CC=CC=1: 3.19
- CC(F)C(=S)N(C)O → CC(F)S[C]N(C)O: 1.57
- Cn1[c-][n+](C)cc1CN → C/N=C1\C=C(CN)N1C: 0.83
- CC(C)C[C@H](C)[C@H](P)OCCl → CC(C)CC(C)C=[PH2]OCCl: 0.60